Computed reactant, transition state and product (gas phase, no zero-point energy; ±0.7 kcal/mol)

CCC(=C=N)/C(Cl)=C/ON → CC/C(C#N)=C(\Cl)CON ([1,5] hydrogen shift)

Reactant (Å):
C -2.140 -0.747 1.147
C -0.933 -1.664 0.999
C 0.117 -1.075 0.087
C 0.529 -1.711 -0.990
N 0.808 -2.240 -2.064
C 0.709 0.233 0.395
Cl 1.333 0.452 2.002
C 0.798 1.229 -0.493
O 1.424 2.397 -0.200
N 1.306 3.297 -1.314
H -2.863 -1.171 1.842
H -1.837 0.228 1.528
H -2.633 -0.596 0.187
H -0.484 -1.842 1.978
H -1.237 -2.635 0.605
H 1.570 -2.912 -2.020
H 0.387 1.142 -1.488
H 0.888 4.124 -0.900
H 2.271 3.543 -1.511

Transition state (Å), 39.3 kcal/mol above it:
C -2.406 -0.968 1.641
C -1.064 -1.587 1.253
C -0.419 -0.881 0.104
C -0.417 -1.356 -1.207
N 0.272 -1.168 -2.192
C 0.353 0.274 0.181
Cl 0.693 0.923 1.746
C 1.071 0.822 -0.918
O 2.096 1.672 -0.609
N 2.322 2.570 -1.707
H -2.850 -1.505 2.479
H -2.275 0.072 1.933
H -3.100 -1.002 0.803
H -0.388 -1.564 2.108
H -1.207 -2.631 0.972
H 1.228 -0.620 -1.780
H 0.545 1.078 -1.830
H 2.251 3.485 -1.271
H 3.307 2.438 -1.919

Product (Å), at -24.2 kcal/mol:
C -2.532 -1.234 1.195
C -1.035 -1.532 1.178
C -0.333 -0.747 0.104
C -0.369 -1.310 -1.215
N -0.432 -1.812 -2.257
C 0.262 0.447 0.270
Cl 0.302 1.184 1.830
C 0.913 1.253 -0.807
O 2.292 1.327 -0.494
N 2.894 2.236 -1.427
H -3.030 -1.829 1.959
H -2.709 -0.181 1.411
H -2.987 -1.466 0.234
H -0.590 -1.287 2.140
H -0.868 -2.592 0.993
H 0.760 0.777 -1.777
H 0.483 2.256 -0.830
H 3.391 2.889 -0.832
H 3.606 1.677 -1.886

Changing bonds at start, saddle and product (Å; atoms numbered as listed): N5–H16 1.02, 1.18, 2.89; C8–H16 4.48, 1.69, 1.09


NOC1(O)CCS1 → O=C1CCS1.[NH3+][O-]

Reactant (Å):
N -1.907 0.293 -1.286
O -0.523 0.590 -1.044
C -0.262 0.288 0.301
O -1.060 1.010 1.148
C 1.231 0.417 0.541
C 1.560 -1.075 0.382
S -0.199 -1.557 0.582
H -2.175 0.994 -1.966
H -1.894 -0.602 -1.767
H -1.955 0.935 0.789
H 1.720 1.094 -0.157
H 1.392 0.756 1.560
H 2.202 -1.494 1.149
H 1.932 -1.336 -0.604

Transition state (Å), 20.4 kcal/mol above it:
N -1.792 0.601 -1.273
O -0.489 0.166 -1.182
C -0.292 0.070 0.586
O -1.258 0.725 1.042
C 1.198 0.372 0.675
C 1.647 -1.080 0.447
S -0.011 -1.742 0.856
H -1.850 1.425 -1.863
H -2.395 -0.133 -1.632
H -1.994 0.831 -0.210
H 1.557 1.112 -0.036
H 1.412 0.694 1.693
H 2.424 -1.441 1.113
H 1.905 -1.288 -0.587

Product (Å), at +15.3 kcal/mol:
N -1.596 0.609 -1.601
O -0.266 0.261 -1.608
C -0.335 0.040 1.069
O -1.330 0.710 1.161
C 1.134 0.364 0.917
C 1.533 -1.089 0.604
S -0.110 -1.728 1.105
H -1.768 1.442 -2.165
H -2.182 -0.140 -1.973
H -1.909 0.807 -0.637
H 1.334 1.092 0.138
H 1.532 0.697 1.876
H 2.342 -1.497 1.198
H 1.682 -1.256 -0.457

Bond lengths, start to saddle to product (Å; atoms in order): O2–C3 1.40, 1.78, 2.69; O4–H10 0.97, 1.46, 1.89; N1–H10 2.17, 1.11, 1.03


CC[C@@](C)(C=S)[C@@H](C)SC → C[CH-][S+](C)S/C=C(/C)CC ([2,3] sigmatropic shift)

Reactant (Å):
C -0.523 -2.244 0.833
C -0.024 -1.792 -0.533
C -0.234 -0.319 -0.921
C 0.467 -0.126 -2.281
C -1.683 0.034 -1.169
S -2.858 -0.959 -1.657
C 0.366 0.643 0.144
C 0.881 1.972 -0.399
S -0.854 0.974 1.468
C 0.280 1.154 2.853
H -1.588 -2.059 0.951
H -0.007 -1.735 1.645
H -0.348 -3.314 0.944
H -0.506 -2.399 -1.301
H 1.049 -1.985 -0.607
H 0.098 -0.877 -2.977
H 1.545 -0.256 -2.167
H 0.281 0.856 -2.709
H -1.914 1.095 -1.054
H 1.191 0.110 0.622
H 1.719 1.834 -1.081
H 1.217 2.601 0.424
H 0.092 2.513 -0.921
H 1.022 1.926 2.659
H 0.776 0.210 3.071
H -0.314 1.450 3.714

Transition state (Å), 38.3 kcal/mol above it:
C 0.195 -2.194 0.714
C 0.288 -1.867 -0.770
C -0.093 -0.492 -1.290
C 0.858 0.013 -2.341
C -1.376 0.015 -1.264
S -2.606 -0.398 -0.196
C 0.298 1.260 0.587
C 0.637 2.445 -0.269
S -1.130 1.348 1.449
C -0.885 0.293 2.882
H -0.812 -2.020 1.080
H 0.904 -1.605 1.295
H 0.443 -3.244 0.868
H -0.352 -2.572 -1.309
H 1.308 -2.071 -1.103
H 0.955 -0.729 -3.137
H 1.859 0.160 -1.929
H 0.520 0.946 -2.788
H -1.553 0.875 -1.910
H 1.081 0.609 0.950
H 1.355 2.184 -1.040
H 1.067 3.248 0.334
H -0.257 2.841 -0.752
H -0.284 0.819 3.618
H -0.413 -0.638 2.594
H -1.873 0.085 3.284

Product (Å), at +31.3 kcal/mol:
C 1.278 -1.839 0.152
C 0.375 -1.991 -1.071
C -0.033 -0.667 -1.654
C 0.923 -0.054 -2.634
C -1.185 -0.043 -1.346
S -2.351 -0.607 -0.178
C -0.014 1.460 1.419
C 0.560 2.538 0.554
S -1.617 1.142 1.370
C -1.862 0.035 2.754
H 0.720 -1.376 0.966
H 2.144 -1.213 -0.064
H 1.640 -2.808 0.493
H -0.513 -2.556 -0.790
H 0.902 -2.563 -1.838
H 1.054 -0.702 -3.503
H 1.910 0.070 -2.182
H 0.578 0.919 -2.979
H -1.406 0.903 -1.831
H 0.647 0.737 1.882
H 1.135 2.130 -0.279
H 1.228 3.173 1.139
H -0.226 3.170 0.142
H -1.757 0.598 3.678
H -1.134 -0.770 2.696
H -2.863 -0.375 2.656

Bond lengths, start to saddle to product (Å; atoms in order): C3–C7 1.56, 2.60, 3.74; S6–S9 4.19, 2.82, 2.45